Loss of formaldehyde: 10 computed examples (gas phase, no zero-point energy; products apart; closed-shell steps only)

(barrier, reaction energy; kcal/mol)
- OC/N=C(/Br)NP → C=O.N=C(Br)NP: 48.0 ± 0.5, +10.5 ± 0.5
- COC[C@H](N)[C@@H](C)CF → C=O.C[C@@H](CF)[C@H](C)N: 89.5 ± 2.1, +8.9 ± 0.6
- CC(=S)N(CN)CO → C=O.CC(=S)NCN: 58.2 ± 0.6, +19.3 ± 0.6
- C/N=C/C(C)=C\C(CBr)OC → C/N=C/C(C)/C=C\CBr.C=O: 56.3 ± 0.8, +13.9 ± 0.8
- CCN(C=C=COC)C(C)C → C#CCN(CC)C(C)C.C=O: 53.9 ± 0.8, +19.4 ± 0.8
- C/N=C(/[C@@H](C)O)[C@H](C)OC → C/C=C(/NC)C(C)O.C=O: 60.2 ± 0.7, +14.7 ± 0.7
- CCC(F)(CCO)OC=S → C=O.CCC(C)(F)OC=S: 96.3 ± 0.7, +17.2 ± 0.7
- CNOC(=N)C(O)(F)OC → C=O.CNO/C(N)=C(/O)F: 71.5 ± 0.7, +37.7 ± 0.7
- CO[C@H]1C[C@@H](O)CP[C@H]1C=O → C=O.CO[C@@H]1C=PC[C@H](O)C1: 63.8 ± 0.8, +28.9 ± 0.8
- CC#CN(CO)N(C)S → C=O.CC=C=NN(C)S: 40.1 ± 0.6, +7.6 ± 0.7